Lowest calculated barriers found (gas phase, electronic energies; products apart; closed-shell steps only)

Reactions of C/C(=N\O)NC(C)O

| product | barrier (kcal/mol) | reaction energy (kcal/mol) |
|---|---|---|
| CC(=N)NO.CC=O | 29.5 ± 0.6 | 22.4 ± 0.6 |
| C/C(N)=N\O.CC=O | 54.5 ± 0.6 | 16.3 ± 0.6 |
| C/C=N/C(C)=N/O.O | 57.5 ± 0.6 | 17.3 ± 0.6 |
| C/C(N[O-])=[NH+]/C(C)O | 60.1 ± 0.6 | 9.2 ± 0.6 |
| C/C=N\C(C)=N\O.O | 62.8 ± 0.6 | 19.7 ± 0.6 |
| C.C/C(=N\O)NC=O | 85.4 ± 0.6 | 9.7 ± 0.6 |
| C.CC(/N=C\O)=N\O | 91.9 ± 0.6 | 11.0 ± 0.6 |

Reactions of C=CC(C#CO)(N=N)PN

| product | barrier (kcal/mol) | reaction energy (kcal/mol) |
|---|---|---|
| C/C=C(\C#CO)PN.N#N | 9.4 ± 0.7 | -60.9 ± 0.7 |
| C=CC(=C=CO)PN.N#N | 9.4 ± 0.7 | -65.2 ± 0.7 |
| C=CC(=C=C=O)N(N)PN | 28.7 ± 0.8 | -36.3 ± 0.7 |
| C=C/C(C#CO)=N\N.N=P | 31.0 ± 0.7 | 23.8 ± 0.7 |
| C[C@H]1C(=C=O)[C@@]1(N=N)PN | 38.8 ± 0.7 | -17.9 ± 0.7 |
| C=CC(C#CO)([N-]N)P=[NH2+] | 40.3 ± 2.2 | 33.3 ± 2.1 |
| C=CC1(C#CO)NNP1N | 41.7 ± 0.7 | -5.5 ± 0.7 |
| C=CC(C=C=O)(N=N)PN | 61.8 ± 0.7 | -31.9 ± 0.7 |

Reactions of CCO/C(O)=C(\Br)OO

| product | barrier (kcal/mol) | reaction energy (kcal/mol) |
|---|---|---|
| CCO.O=C=C(Br)OO | 42.7 ± 0.7 | 20.9 ± 0.6 |

Reactions of COC1=CCC[C@]1(N)[C@H](C)Cl

| product | barrier (kcal/mol) | reaction energy (kcal/mol) |
|---|---|---|
| C=CCl.COC1=C(N)CCC1 | 62.3 ± 0.8 | 30.2 ± 0.8 |
| CO[C@]12CCC[C@@]1([C@H](C)Cl)N2 | 78.5 ± 0.8 | 13.6 ± 0.8 |
| C=CCl.COC1=CCC[C-]1[NH3+] | 84.0 ± 0.8 | 85.8 ± 0.8 |
| CC/C=C(/OC)C(=N)C(C)Cl | 104.7 ± 0.8 | 14.8 ± 0.8 |
| CC/C=C(OC)\C(N)=C(/C)Cl | 106.7 ± 2.1 | 13.9 ± 0.8 |

Reactions of O=C1CN=NC1=O

| product | barrier (kcal/mol) | reaction energy (kcal/mol) |
|---|---|---|
| C=NN=C=O.[C-]#[O+] | 29.8 ± 0.6 | -5.0 ± 0.5 |
| O=C1C=[NH+]N=C1[O-] | 58.6 ± 0.5 | 1.8 ± 0.5 |
| O=C1N=NC=C1O | 78.7 ± 0.5 | 1.8 ± 0.5 |
| O=C1C=NN=C1O | 91.2 ± 0.6 | -3.2 ± 0.5 |

Reactions of O=C1NC(=O)[C@H](c2ccc(F)cc2)[C@@H]1OC(F)(F)F

| product | barrier (kcal/mol) | reaction energy (kcal/mol) |
|---|---|---|
| O=C1NC2=C([C@@H]1OC(F)(F)F)[C@H]1C=CC(F)=C[C@@H]1O2 | 93.3 ± 1.4 | 61.9 ± 1.3 |
| O=C=NC(=O)C(COC(F)(F)F)c1ccc(F)cc1 | 113.1 ± 1.3 | 12.7 ± 1.3 |

Reactions of CC(C)(C)[C@H]1C(=O)NC(=O)[C@@H]1C1CC1

| product | barrier (kcal/mol) | reaction energy (kcal/mol) |
|---|---|---|
| CC(C)(C)[C@H]1C(=O)N=C(O)[C@@H]1C1CC1 | 53.8 ± 1.0 | 16.1 ± 1.0 |

Reactions of B/C(Br)=C\[Si@]1(C)CNO[C@H]1F

| product | barrier (kcal/mol) | reaction energy (kcal/mol) |
|---|---|---|
| B/C(Br)=C\[Si@](C)(C=N)[C@@H](O)F | 69.2 ± 2.1 | -29.4 ± 0.8 |